[1,3] hydrogen shift: 6 computed examples (gas phase, electronic energies; closed-shell steps only; ±0.6 kcal/mol)

(barrier, reaction energy; kcal/mol)
F[C@@]12CC[Si@@H]1C(=S)O2 → FC12CC[Si]1=C(S)O2: 59.9, 25.4
CC(=S)CC(C)/N=C(/C)Cl → C/C(Cl)=N/C(C)/C=C(\C)S: 60.1, 4.8
CC(C)=N/C(C)=C/O → C=C(C)N/C(C)=C/O: 63.9, 4.6
CCSC#C[SiH2]C(C)=O → CCSC#C/[SiH]=C(\C)O: 57.1, 26.6
CCC(=O)NCCF → C/C=C(\O)NCCF: 71.9, 25.6
CC1=NCC(S)=NC1(O)P → CC1=NCC(=S)NC1(O)P: 31.5, -5.2